Calculated reactions, lowest barriers found (electronic energies, gas phase; products apart; closed-shell steps only; from a machine-learned potential)

**OCCP**

| product | reaction energy (kcal/mol) | barrier (kcal/mol) |
|---|---|---|
| C=C.OP | +11.8 ± 0.3 | 63.5 ± 0.3 |
| C=CP.O | +12.5 ± 0.3 | 68.1 ± 0.3 |
| C1CP1.O | +8.1 ± 0.3 | 69.4 ± 0.3 |
| C=CO.P | +21.1 ± 0.3 | 74.3 ± 0.3 |
| C1CPO1.[H][H] | +24.9 ± 0.3 | 76.2 ± 0.3 |
| C=P.CO | +26.9 ± 0.3 | 81.4 ± 0.3 |
| C=O.CP | +18.0 ± 0.3 | 89.4 ± 0.3 |
| O=CCP.[H][H] | +23.1 ± 0.3 | 91.7 ± 0.3 |
| CC(O)P | -0.2 ± 0.3 | 101.3 ± 0.3 |

---

**CPSC**

| product | reaction energy (kcal/mol) | barrier (kcal/mol) |
|---|---|---|
| C=P.CS | +39.1 ± 0.3 | 69.0 ± 0.3 |

---

**c1csc(CPC2CCC2)c1**

| product | reaction energy (kcal/mol) | barrier (kcal/mol) |
|---|---|---|
| C1=CC2(CP2C2CCC2)SC1 | +18.5 ± 0.8 | 57.4 ± 0.8 |
| C1=CC2(CPC23CCC3)SC1 | +17.4 ± 0.8 | 76.0 ± 0.8 |
| S=CC=C=CCPC1CCC1 | +47.5 ± 0.8 | 104.7 ± 0.8 |

---

**CPCN**

| product | reaction energy (kcal/mol) | barrier (kcal/mol) |
|---|---|---|
| C=PC.N | +13.0 ± 0.3 | 48.6 ± 0.3 |
| C=N.CP | +23.4 ± 0.3 | 66.3 ± 0.3 |
| C=[PH](C)N | +10.9 ± 0.3 | 77.3 ± 0.4 |
| CP1CN1.[H][H] | +30.9 ± 0.3 | 94.2 ± 0.3 |

---

**NCCPc1ccncc1**

| product | reaction energy (kcal/mol) | barrier (kcal/mol) |
|---|---|---|
| NCCP1[C@H]2C=CN=C[C@H]21 | +22.9 ± 0.7 | 66.7 ± 2.1 |
| C=Pc1ccncc1.CN | +24.9 ± 0.7 | 74.4 ± 0.7 |
| N[C@H]1CPC2=CCN=C[C@@H]21 | +12.3 ± 0.7 | 87.2 ± 2.1 |
| C1=NC2CC(=C1)PCCN2 | +24.3 ± 0.7 | 119.7 ± 0.7 |

---

**CPC1CC1**

| product | reaction energy (kcal/mol) | barrier (kcal/mol) |
|---|---|---|
| C[PH]1=CCC1 | +31.1 ± 0.4 | 58.3 ± 0.3 |
| C=CCPC | -5.9 ± 0.3 | 67.7 ± 2.0 |
| C/C=C/PC | -7.4 ± 0.3 | 68.0 ± 2.0 |
| CC/C=P/C | -7.1 ± 0.3 | 68.8 ± 2.0 |
| CC/C=P\C | -6.3 ± 0.3 | 73.9 ± 2.0 |
| CCC1CP1 | -6.3 ± 0.3 | 101.7 ± 2.0 |

---

**CP(C)CPC#N**

| product | reaction energy (kcal/mol) | barrier (kcal/mol) |
|---|---|---|
| [C-]#[N+]PCP(C)C | +14.4 ± 0.5 | 41.6 ± 0.5 |
| CP(C)CP=C=N | +18.8 ± 0.5 | 72.1 ± 0.5 |
| CP(C)CP1#CN1 | +52.9 ± 0.5 | 74.0 ± 0.5 |
| CP(C)/C=P\C#N.[H][H] | +33.1 ± 0.5 | 92.7 ± 0.5 |

---

**COCPCC1CCC1**

| product | reaction energy (kcal/mol) | barrier (kcal/mol) |
|---|---|---|
| C=PCC1CCC1.CO | +13.0 ± 0.6 | 54.9 ± 0.6 |
| CC(PCO)C1CCC1 | -10.2 ± 0.6 | 98.0 ± 2.1 |

---

**CC(C)(C)PCCl**

| product | reaction energy (kcal/mol) | barrier (kcal/mol) |
|---|---|---|
| C=[PH](Cl)C(C)(C)C | +5.2 ± 0.5 | 46.5 ± 0.5 |
| C=C(C)C.PCCl | +24.0 ± 0.5 | 67.5 ± 0.5 |
| C.CC(C)=PCCl | +17.4 ± 0.5 | 88.6 ± 2.1 |
| CC(C)(C)/P=C\Cl.[H][H] | +35.6 ± 0.5 | 90.8 ± 0.5 |
| CC(C)CPCCl | -1.0 ± 0.5 | 107.5 ± 2.1 |

---

**CC(=O)CP**

| product | reaction energy (kcal/mol) | barrier (kcal/mol) |
|---|---|---|
| CC1(O)CP1 | +13.2 ± 0.3 | 48.8 ± 0.4 |
| C=C(C)OP | +9.2 ± 0.3 | 51.8 ± 0.4 |
| C/C(O)=C/P | +6.8 ± 0.3 | 65.1 ± 0.3 |
| C/C(O)=C\P | +8.8 ± 0.3 | 65.5 ± 0.4 |
| C=C(O)CP | +11.9 ± 0.3 | 68.1 ± 0.4 |
| C=P.CC=O | +31.3 ± 0.3 | 71.0 ± 0.3 |
| C=P.C[C]O | +82.2 ± 0.3 | 79.9 ± 0.4 |
| CC1CPO1 | +3.0 ± 0.3 | 82.1 ± 0.4 |

---

**CPCCc1ccccc1**

| product | reaction energy (kcal/mol) | barrier (kcal/mol) |
|---|---|---|
| C=C1C=CC=CC1.C=PC | +55.4 ± 0.7 | 63.4 ± 0.7 |
| C1=CCC2(C=C1)CCPC2 | +17.1 ± 0.7 | 108.8 ± 0.8 |

---

**C1CC(CPC2CC2)C1**

| product | reaction energy (kcal/mol) | barrier (kcal/mol) |
|---|---|---|
| C=CCPCC1CCC1 | -4.4 ± 0.6 | 68.0 ± 2.1 |
| CC/C=P/CC1CCC1 | -6.8 ± 0.6 | 69.4 ± 2.1 |
| CC/C=P\CC1CCC1 | -5.9 ± 0.6 | 73.9 ± 2.1 |